Isomers by computed energy, kJ/mol (gas phase, electronic energies; best shapes found; machine-learned potential, ±1.5 kJ/mol)

isomer,energy
C=C(C)c1cc(=O)cco1,0
CC1=C2OC=CC(=O)C2C1,98
C=C(C)C1=CC(O)=C=CO1,189

isomer,energy
CC1=CC(C)CC1=O,0
C/C=C\C(C)=C/C=O,106
CC1=C[C@H](C)[C@@H]2O[C@H]12,139